Computed reactions and their energies (gas phase, no zero-point energy; reactants and products apart; closed-shell steps only)

reactant: C=C(Cl)[C:1](Cl)=[O:2].Nn1o[cH:4]c([CH3:3])os1
product: C=C(Cl)[C@:1](Cl)([OH:2])[C@H:4]1ON(N)SOC1=[CH2:3]
bonds: broken C3–H5; formed C1–C4, O2–H5
reaction energy: 0.2 ± 1.0 kcal/mol

reactant: CCC[C:2](C[OH:1])=[O:3]
product: CCC[C:2]1([OH:3])C[O:1]1
bonds: broken O1–H4; formed O1–C2, O3–H4
reaction energy: 20.6 ± 0.3 kcal/mol

reactant: CCCC([CH2:1]O)=[O:2]
product: CCC/C(=[CH:1]\O)[OH:2]
bonds: broken C1–H3; formed O2–H3
reaction energy: 14.9 ± 0.3 kcal/mol

reactant: CC[CH2:2]C(CO)=[O:1]
product: CC/[CH:2]=C(/CO)[OH:1]
bonds: broken C2–H3; formed O1–H3
reaction energy: 11.6 ± 0.3 kcal/mol

reactant: CC[CH2:4][C:3](=O)[CH2:1][OH:2]
product: CC[CH3:4].[CH2:1]=[O:2].[O+]#[C-:3]
bonds: broken C1–C3, O2–H5, C3–C4; formed C4–H5
reaction energy: 26.4 ± 0.3 kcal/mol

reactant: CCCC(=O)[CH2:1][OH:2]
product: CCCC(=O)[CH:1]=[O:2].[H:3][H:4]
bonds: broken C1–H3, O2–H4; formed H3–H4
reaction energy: 30.9 ± 0.3 kcal/mol

reactant: CCC[C:3](=O)[CH2:1][OH:2]
product: CCC[CH:3]=O.[CH2:1]=[O:2]
bonds: broken C1–C3, O2–H4; formed C3–H4
reaction energy: 26.6 ± 0.3 kcal/mol

reactant: C=[C:1]=C(C)[O:2][NH:3][CH3:4]
product: C=[CH:1]C(C)=[O:2].[NH:3]=[CH2:4]
bonds: broken O2–N3, C4–H5; formed C1–H5
reaction energy: -45.0 ± 0.5 kcal/mol

reactant: CC([CH:3](C)[CH2:2][NH:1]C)=[O:4]
product: C/C(=[CH:3]\C)[OH:4].C[N:1]=[CH2:2]
bonds: broken N1–H5, C2–C3; formed O4–H5
reaction energy: 31.3 ± 0.6 kcal/mol

reactant: CN[CH2:1][CH:2](C)[C:3](C)=O
product: CN/[CH:1]=[CH:2]\C.C[CH:3]=O
bonds: broken C1–H4, C2–C3; formed C3–H4
reaction energy: 26.5 ± 0.6 kcal/mol

reactant: C[NH:1][CH2:2][CH:3](C)[C:4](C)=O
product: C[CH:3]=[CH2:2].C[NH:1][C:4](C)=O
bonds: broken N1–C2, C3–C4; formed N1–C4
reaction energy: 5.4 ± 0.6 kcal/mol

reactant: CNCC(C)C([CH3:1])=[O:2]
product: CNCC(C)C(=[CH2:1])[OH:2]
bonds: broken C1–H3; formed O2–H3
reaction energy: 9.1 ± 0.6 kcal/mol

reactant: CNC[CH:1](C)C(C)=[O:2]
product: CNC/[C:1](C)=C(\C)[OH:2]
bonds: broken C1–H3; formed O2–H3
reaction energy: 12.7 ± 0.6 kcal/mol

reactant: CC(C[NH:1]C)[C:2](=O)[CH3:3]
product: CC1C[N:1](C)[C:2]1=O.[CH4:3]
bonds: broken N1–H4, C2–C3; formed N1–C2, C3–H4
reaction energy: 5.6 ± 0.6 kcal/mol